Calculated relative energies of isomers, kJ/mol (gas phase, no zero-point energy; best shapes found)

C=C(C)/C=C/CC(C)(C)C  0
C=C(C=C(C)C)C(C)(C)C  11 ± 2
C=C(C)[C@H]1C[C@@H]1C(C)(C)C  42 ± 2

---

CC(=O)CC(N)F  0
CC(=O)C(N)CF  41 ± 2
C/C(O)=C(\N)CF  85 ± 2
C[C@]1(O)N[C@H]1CF  128 ± 2
CC(=O)C([NH3+])[CH-]F  312 ± 2

---

C#C/C=C\C(C)CC  0
C=C1C[C@@H]2[C@@H](CC)[C@H]12  12 ± 1
C=C=CC/C=C/CC  13 ± 1
C#CCCC(=C)CC  13 ± 1
C#CC[C@H]1C[C@@H]1CC  40 ± 1

---

C=C(CC(C)C)N(C)C  0
CC(C)[C@H]1C[C@H]1N(C)C  47 ± 3
CCC[C@H]1C[C@H]1N(C)C  49 ± 3

---

C=C1C(C)C(S)=CCN1C  0
CC1=[N+](C)CC=C([S-])C1C  78 ± 3
C=C(CC)N(C)CC=C=S  103 ± 3
C=C1C(C)=C(S)[CH-]C[NH+]1C  172 ± 3

---

CCC(C)/C=C/OC  0
CCCC/C=C/OC  1 ± 1
CC/C=C(/C)COC  7 ± 1
C=C(CC)CCOC  11 ± 1
C=C(CCC)COC  11 ± 1
CC[C@H]1C[C@@H]1COC  35 ± 1

---

N=C1CCC(S)N1  0
N=C1CCC(N)S1  1 ± 2
N#CCCC(N)S  22 ± 2
N#CCCC([NH3+])[S-]  106 ± 2

---

COCO/C(=[O+]\C)C(C)=O  0
COCO/C(=[O+]\C)C1CO1  86 ± 2
C/[O+]=C(\COCO)C1CO1  134 ± 2

---

CC1([SiH2]N)NC(=O)CO1  0
C=C(NC(=O)CO)[SiH2]N  3 ± 3
CC1([SiH2]N)N=C(O)CO1  30 ± 3
COC(C)(N=C=O)[SiH2]N  48 ± 3
C/C(=N\C(=O)CO)[SiH2]N  52 ± 3
C[C@]12N[C@](O)(CO1)N[SiH2]2  65 ± 3
C=C(OCC(=N)O)[SiH2]N  86 ± 3
CC1([SiH-][NH3+])N=C(O)CO1  177 ± 3

---

C=C(C)CF  0
CC/C=C/F  5 ± 2
C=CCCF  9 ± 2
C/C=C\CF  10 ± 2
FCC1CC1  31 ± 2